Lowest calculated barriers found (gas phase, no zero-point energy; reactants and products apart; closed-shell steps only)

Start: N=CNCCN

| product | barrier (kcal/mol) | reaction energy (kcal/mol) | kind |
|---|---|---|---|
| N/C=N/CCN | 50.1 ± 0.4 | +1.4 ± 0.4 | [1,3] hydrogen shift |
| NC1NCCN1 | 54.0 ± 0.4 | +1.7 ± 0.4 |  |
| C=CN.N=CN | 66.1 ± 0.4 | +16.1 ± 0.4 |  |
| C#N.NCCN | 68.3 ± 0.4 | +17.9 ± 0.4 | loss of hydrogen cyanide |
| C=CNC=N.N | 71.6 ± 0.4 | +12.9 ± 0.4 | loss of ammonia |
| C=N.CNC=N | 79.5 ± 2.0 | +24.7 ± 0.4 |  |
| NCCN.[C-]#[NH+] | 92.4 ± 0.4 | +33.1 ± 0.4 |  |


Start: C[C@]1(CCl)CC[C@@H]2CC[C@@H]21

| product | barrier (kcal/mol) | reaction energy (kcal/mol) | kind |
|---|---|---|---|
| C=C.CC1(CCl)C=CCC1 | 67.2 ± 2.1 | +22.0 ± 0.7 | retro-[2+2] cycloaddition |
| CC[C@](C)(CCl)[C@@H]1C=CC1 | 116.2 ± 0.7 | +22.4 ± 0.7 |  |


Start: C/C=C(/F)P(C)CO

| product | barrier (kcal/mol) | reaction energy (kcal/mol) | kind |
|---|---|---|---|
| C=O.CC/C(F)=P/C | 41.1 ± 0.6 | +21.1 ± 0.6 | loss of formaldehyde |
| C=C/C(F)=P/C.CO | 67.2 ± 2.1 | +25.9 ± 0.6 | loss of methanol |
| C.C=C/C(F)=P/CO | 78.2 ± 0.6 | +24.9 ± 0.6 | loss of methane |


Start: CC[C@H](CN)[C@](C)(N)O

| product | barrier (kcal/mol) | reaction energy (kcal/mol) | kind |
|---|---|---|---|
| CCC(CN)C(C)=O.N | 40.7 ± 0.6 | +6.3 ± 0.6 | loss of ammonia |
| C=C(N)C(CC)CN.O | 55.7 ± 0.6 | +15.7 ± 0.6 | loss of water |
| CCC(CN)C(C)=N.O | 56.7 ± 0.7 | +10.9 ± 0.6 | loss of water |
| C=CCC.CC(N)=O.N | 62.4 ± 0.6 | +12.9 ± 0.6 |  |
| C.CCC(CN)C(N)=O | 78.5 ± 0.6 | -7.2 ± 0.6 | loss of methane |
| CC(=N)O.CCCCN | 94.6 ± 0.6 | +9.4 ± 0.6 |  |
| C.CCC(CN)C(=N)O | 102.0 ± 0.6 | +6.6 ± 0.6 | loss of methane |


Start: NO[C@H](O)[C@H]1CN1

| product | barrier (kcal/mol) | reaction energy (kcal/mol) | kind |
|---|---|---|---|
| [CH2-]/[NH+]=C/C(O)ON | 47.8 ± 0.6 | +19.8 ± 0.5 | ring opening |
| [CH2-]/[NH+]=C\C(O)ON | 54.8 ± 0.6 | +23.1 ± 0.5 | ring opening |
| NO.O=CC1CN1 | 59.4 ± 0.5 | +13.2 ± 0.5 |  |
| C/N=C/C(O)ON | 68.5 ± 0.5 | -11.4 ± 0.5 |  |
| NO[C-](O)C1C[NH2+]1 | 74.6 ± 0.5 | +70.3 ± 0.5 | [1,3] hydrogen shift |


Start: CN1N=C(N)S1

| product | barrier (kcal/mol) | reaction energy (kcal/mol) | kind |
|---|---|---|---|
| C/N=N/C(N)=S | 16.2 ± 2.0 | -16.3 ± 0.4 | ring opening |
| C/N=N\C(N)=S | 28.7 ± 2.1 | -9.7 ± 0.4 | ring opening |
| CN1NC(=N)S1 | 61.1 ± 0.4 | +4.4 ± 0.4 | [1,3] hydrogen shift |


Start: OC(O)=S.S=C=CN1CO1

| product | barrier (kcal/mol) | reaction energy (kcal/mol) | kind |
|---|---|---|---|
| C=O.N=CC(=S)SC(=O)O | -4.4 ± 0.8 | -61.6 ± 0.7 |  |


Start: C[BH-](C)/[O+]=C/CC(C)=O

| product | barrier (kcal/mol) | reaction energy (kcal/mol) | kind |
|---|---|---|---|
| C=C(O)C/C=[O+]/[BH-](C)C | 69.9 ± 0.7 | +9.8 ± 0.6 | [1,3] hydrogen shift |
| C[BH-](C)[OH+]C1C=C(C)O1 | 71.9 ± 0.6 | +29.1 ± 0.6 |  |
| C.C[BH-](C)O/C=C/C#[O+] | 84.2 ± 0.6 | +16.6 ± 0.6 | loss of methane |